Calculated reactions (gas phase, no zero-point energy; from a machine-learned potential, ±0.6 kcal/mol)

Reactant: C[C@@H]1CNC[C@@](O)(F)C1
Product: CC1CNCC(=O)C1.F
Barrier: 45.1 kcal/mol

Reactant: C[C@@H]1CNC[C@@](O)(F)C1
Product: C[C-]1C[NH2+]CC(O)(F)C1
Barrier: 79.7 kcal/mol

Reactant: C[C@@H]1CNC[C@@](O)(F)C1
Product: CC(C)CNCC(=O)F
Barrier: 87.5 kcal/mol

Reactant: C[C@@H]1CNC[C@@](O)(F)C1
Product: CNCC(C)CC(=O)F
Barrier: 89.6 kcal/mol

Reactant: C[C@@H]1CNC[C@@](O)(F)C1
Product: C=NCC(O)(F)CCC
Barrier: 110.2 kcal/mol